Calculated reaction energies (gas phase, no zero-point energy; reactants and products apart; ±0.6 kcal/mol)

Start: CSC1(OC(=O)Br)CO1
  CSC(=O)COC(=O)Br   reaction energy -31.9 kcal/mol
  COCC(=S)OC(=O)Br   reaction energy -3.3 kcal/mol
  COC(=O)Br.S=C1CO1   reaction energy +19.1 kcal/mol

Start: C=CC#CNC.C[SiH2]C(C)=N
  C=C[C@H]([C]NC)[Si@@H](C)C(C)=N   reaction energy -17.1 kcal/mol  (addition)

Start: F[C@]1(Cl)S[C@H]1S.OPC1CCC1
  O[PH]1(C2CCC2)SC(S)C1(F)Cl   reaction energy -24.6 kcal/mol
  FC(Cl)C(S)S.OPC1=CCC1   reaction energy +0.8 kcal/mol

Start: CC[C@]1(C)O[C@H](C)S[C@@]1(N)Cl
  CC[C@]1(C)O[C@H](C)SC1=N.Cl   reaction energy +4.2 kcal/mol  (loss of hydrogen chloride)
  CC[C@](C)(O[C@H](C)S)C(=N)Cl   reaction energy +12.0 kcal/mol
  CC[C@H](C)O[C@H](C)SC(=N)Cl   reaction energy +13.6 kcal/mol

Start: CCCNN(C)CS
  CCCN[NH+](C)C[S-]   reaction energy +17.4 kcal/mol  ([1,3] hydrogen shift)
  CCC[NH2+]N(C)[CH-]S   reaction energy +60.2 kcal/mol  ([1,3] hydrogen shift)
  CCCNCN(C)S   reaction energy -8.3 kcal/mol
  C=S.CCCNNC   reaction energy +27.8 kcal/mol

Start: C=C=CCC(=C)CF
  C#C[C@H]1C[C@]1(C)CF   reaction energy +3.3 kcal/mol